[3,3] sigmatropic shift: 12 computed examples (gas phase, electronic energies; closed-shell steps only)

(barrier; kJ/mol)
C=C(Cl)N1CC1=S>>C=C1N=C(Cl)CS1  109 ± 2
C=C(C#N)OC1(S)C=C1>>N#CC(=O)CC1C=C1S  111 ± 3
C#CN(O)C(F)(C=C)CN>>NC/C(F)=C/CC=C=NO  112 ± 3
C=CC(N=C)N=C=N>>C=N/C=C/CNC#N  117 ± 2
C=N[C@H](CC)[C@@H](CC)N=O>>CC/C=N/CO/N=C/CC  120 ± 3
C#C[C@](P)(SC)[C@H](C)N=C>>C/C=N/CC=C=C(P)SC  121 ± 3
CC#CC(CS)CC=S>>C=CSC(C)=C=CCS  128 ± 3
C/C(S)=C(SC#N)/C(F)=C/O>>CC(S)=C=C(F)C(O)N=C=S  153 ± 3
C/C(=C/Cl)C(C)ON=C=O>>C/C=C(\C)C(Cl)C(=O)N=O  158 ± 3
C=CCCC(N)=O>>C=CCOC(=C)N  239 ± 2
O=C1CC2N=C2CP1Cl>>C=C1OC2(C=N2)CP1Cl  263 ± 3
O=C=C1CC=CCC1=O>>C=CC1CC(=C=O)C1=O  327 ± 2